Calculated start, saddle point and product (electronic energies, gas phase; machine-learned potential, ±3 kJ/mol)

OC1(C=C=S)CCS1 → OC1=CC(=S)SCC1 ([1,3] shift of a group)

14
reactant, positions in Å
O 1.10 -0.86 1.58
C 0.38 -0.38 0.48
C 1.26 -0.56 -0.72
C 0.86 -1.10 -1.85
S 0.41 -1.73 -3.20
C -0.19 1.05 0.61
C -1.54 0.74 -0.05
S -1.33 -1.06 0.27
H 0.53 -0.80 2.35
H 2.28 -0.21 -0.64
H 0.41 1.83 0.15
H -0.33 1.28 1.67
H -2.41 1.16 0.43
H -1.55 0.94 -1.12

14
transition state, 75 kJ/mol above the reactant
O 1.29 -0.65 1.69
C 0.61 -0.28 0.60
C 1.20 -0.67 -0.68
C 0.24 -1.18 -1.50
S 0.01 -1.73 -3.02
C -0.22 1.00 0.70
C -1.38 0.67 -0.24
S -1.19 -1.14 -0.16
H 0.93 -0.21 2.47
H 2.24 -0.50 -0.93
H 0.37 1.88 0.43
H -0.60 1.12 1.72
H -2.36 0.98 0.13
H -1.24 0.99 -1.27

14
product, -138 kJ/mol relative to the reactant
O 2.06 0.53 0.97
C 0.92 0.12 0.36
C 1.04 -0.72 -0.69
C -0.08 -1.38 -1.34
S 0.13 -2.64 -2.36
C -0.38 0.59 0.93
C -1.44 0.69 -0.14
S -1.71 -0.89 -0.97
H 1.84 1.16 1.66
H 2.02 -1.02 -1.02
H -0.23 1.58 1.38
H -0.69 -0.09 1.73
H -2.41 0.95 0.30
H -1.17 1.44 -0.88

Changing bonds at start, saddle and product (Å; atoms numbered as listed): C2-S8 1.85, 2.13, 3.12; C4-S8 3.05, 1.96, 1.74


CC[C@](F)(S)O[C@H](N)Cl → CCC(F)(S)OC=N.Cl (loss of hydrogen chloride)

18
reactant, positions in Å
C -1.68 -1.22 0.18
C -1.01 -0.39 -0.91
C -0.54 0.96 -0.40
F -1.62 1.64 0.07
S 0.29 1.97 -1.68
O 0.29 0.87 0.72
C 1.53 0.29 0.56
N 1.71 -0.69 1.56
Cl 2.80 1.63 0.64
H -2.53 -0.69 0.60
H -0.98 -1.43 0.98
H -2.02 -2.16 -0.23
H -1.71 -0.19 -1.73
H -0.16 -0.92 -1.34
H -0.57 1.62 -2.64
H 1.68 -0.13 -0.43
H 1.52 -0.29 2.47
H 2.65 -1.05 1.56

18
transition state, 78 kJ/mol above the reactant
C -1.90 -1.29 0.09
C -1.13 -0.45 -0.92
C -0.64 0.86 -0.35
F -1.68 1.54 0.19
S 0.30 1.89 -1.49
O 0.19 0.62 0.82
C 1.36 0.08 0.66
N 2.00 -0.31 1.72
Cl 3.65 1.31 -0.09
H -2.76 -0.75 0.47
H -1.28 -1.58 0.93
H -2.26 -2.20 -0.39
H -1.76 -0.20 -1.77
H -0.27 -0.99 -1.32
H -0.62 1.75 -2.45
H 1.78 -0.09 -0.32
H 1.66 -0.04 2.63
H 3.01 -0.33 1.57

18
product, 12 kJ/mol relative to the reactant
C -1.72 -1.36 -0.00
C -1.15 -0.31 -0.95
C -0.89 1.02 -0.26
F -2.06 1.48 0.26
S -0.15 2.28 -1.33
O -0.07 0.89 0.89
C 1.17 0.38 0.73
N 1.93 0.12 1.69
Cl 4.55 -0.97 0.44
H -2.64 -1.00 0.46
H -1.02 -1.60 0.79
H -1.94 -2.27 -0.55
H -1.86 -0.11 -1.76
H -0.23 -0.65 -1.41
H -0.80 1.89 -2.44
H 1.49 0.21 -0.30
H 1.51 0.34 2.59
H 3.52 -0.52 1.12

Bond lengths, start to saddle to product (Å; atoms in order): C7-Cl9 1.84, 2.70, 3.65; N8-H18 1.01, 1.02, 1.80; Cl9-H18 2.83, 2.41, 1.31